Calculated reactions, lowest barriers found (electronic energies, gas phase; products apart; closed-shell steps only)

From C/C=C/C1=CCC(F)O1
→ C/C=C/[C-]1CCC(F)=[O+]1: Ea = 305 ± 3 kJ/mol, ΔE +207 ± 9 kJ/mol  (hydrogen shift)
→ C=C/C=C1\CCC(F)O1: Ea = 309 ± 3 kJ/mol, ΔE +3 ± 3 kJ/mol  ([1,5] hydrogen shift)
→ C/C=C/C(F)=C/CC=O: Ea = 334 ± 3 kJ/mol, ΔE +43 ± 3 kJ/mol
→ C[C@@H]1C=C=CC[C@H](F)O1: Ea = 367 ± 3 kJ/mol, ΔE +148 ± 3 kJ/mol  ([1,3] shift of a group)
→ C/C=C/[C-]1C=CC(F)[OH+]1: Ea = 382 ± 3 kJ/mol, ΔE +320 ± 3 kJ/mol  (hydrogen shift)
→ CC/C=C1\C=CC(F)O1: Ea = 387 ± 3 kJ/mol, ΔE +12 ± 3 kJ/mol  ([1,5] hydrogen shift)

From O=COCCc1ccncc1
→ C=Cc1ccncc1.O=CO: Ea = 214 ± 3 kJ/mol, ΔE +59 ± 3 kJ/mol  (loss of formic acid)
→ CCc1ccncc1.O=C=O: Ea = 349 ± 3 kJ/mol, ΔE -81 ± 3 kJ/mol  (loss of carbon dioxide)
→ O=COCCc1c[c-][nH+]cc1: Ea = 372 ± 3 kJ/mol, ΔE +183 ± 3 kJ/mol  ([1,2] hydrogen shift)
→ O=CCc1ccncc1.[CH]O: Ea = 451 ± 4 kJ/mol, ΔE +377 ± 3 kJ/mol

From C=C1CC=CN=C1F
→ C=C1C=CC=NC1F: Ea = 221 ± 2 kJ/mol, ΔE +18 ± 2 kJ/mol  ([1,5] hydrogen shift)
→ F[C@@]12C[C@@]13C[C@H]3C=N2: Ea = 299 ± 2 kJ/mol, ΔE +210 ± 2 kJ/mol
→ C=C1C=C[C@@H]2N[C@]12F: Ea = 365 ± 2 kJ/mol, ΔE +90 ± 2 kJ/mol

From C=CC[C@@H](C[C@@H]1CO1)OC(C)=O
→ C=C/C=C\CC1CO1.CC(=O)O: Ea = 214 ± 2 kJ/mol, ΔE +59 ± 2 kJ/mol  (loss of acetic acid)
→ C=CC/C=C\C1CO1.CC(=O)O: Ea = 217 ± 2 kJ/mol, ΔE +80 ± 2 kJ/mol  (loss of acetic acid)
→ C=CCC(CC(C)=O)OC(C)=O: Ea = 263 ± 9 kJ/mol, ΔE -120 ± 2 kJ/mol
→ C=CCC(CCC=O)OC(C)=O: Ea = 270 ± 9 kJ/mol, ΔE -94 ± 2 kJ/mol
→ C=C=O.C=CC[C@H](O)C[C@@H]1CO1: Ea = 324 ± 2 kJ/mol, ΔE +164 ± 2 kJ/mol  (loss of ketene)